Loss of propene, calculated reaction energy (electronic energies, gas phase; products apart; closed-shell steps only; ±3 kJ/mol)

reaction energy in kJ/mol
- CCCP(F)C(=O)CC → C=CC.CC/C(O)=P\F: +162
- C=CCOC(F)Br → C=CC.O=C(F)Br: -14
- CCCC(F)=C=CN → C=CC.NCC#CF: +194
- CPC(C)CF → C=CC.CPF: +9
- C=CCCC(C)(Cl)CC=C → C=CC.C=CCCC(=C)Cl: +107
- CCCSC(Cl)C(C)(O)O → C=CC.CC(O)(O)C(S)Cl: +96
- C=CN(N)CCC → C/C=N/N.C=CC: +47
- C=CCC(C)(C)N=O → C=C(C)N=O.C=CC: +91
- CCCN(C=O)C(C)N → C=CC.CC(N)/N=C/O: +127
- CCCP(F)C(=O)CC → C=CC.CCC(=O)PF: +131